Lowest calculated barriers found (electronic energies, gas phase; reactants and products apart; closed-shell steps only; machine-learned potential)

product, reaction energy, barrier (kcal/mol)

CCC(N)/C(P)=C/C(C)=O
CCC(N)C(=P)/C=C(/C)O	5.3 ± 0.7	20.6 ± 0.7  ([1,5] hydrogen shift)
CC[C@@H](N)[C@H]1C=C(C)OP1	-14.7 ± 0.7	43.8 ± 0.7
CC(=O)[C@@H]1CC[C@H](N)[C@H]1P	-11.9 ± 0.7	105.5 ± 0.7
CC.CC(=O)/C=C(\P)C=N	18.7 ± 0.7	109.8 ± 0.7  (loss of ethane)


CO/C=N/OC.OC1=NCCN1
CO/C=N/OC.O=C1NCCN1	-16.1 ± 0.8	26.7 ± 0.8  (hydrogen shift, carried by another molecule)


CC1=C(C)N(C)N(C)C1Cl
C/N=C(\C)C(C)/C(Cl)=N\C	-5.7 ± 0.7	70.7 ± 0.7
C=NC(Cl)/C(C)=C(/C)NC	2.6 ± 0.7	72.6 ± 0.7
C=C1C(C)=CN(C)N1C.Cl	17.1 ± 0.7	79.9 ± 0.7  (loss of hydrogen chloride)


C=C[C@@H]1C[C@@H](F)[SiH2]1
FC1CC=CC[SiH2]1	-22.4 ± 0.5	52.5 ± 0.5  ([1,3] shift of a group)
F[C@H]1C[C@@H]2[SiH2][C@@H]2C1	-8.4 ± 0.5	73.5 ± 2.1


O=C(OCS)/C(=C\S)CO
OC/C(C=S)=C(/O)OCS	8.6 ± 0.7	9.2 ± 0.7  ([1,5] hydrogen shift)
C=S.O=C(O)/C(=C\S)CO	17.8 ± 0.7	28.8 ± 0.7
C=O.OC(=C=CS)OCS	65.2 ± 0.7	63.5 ± 0.7  (loss of formaldehyde)
O=C(OCS)C(C=S)CO	4.5 ± 0.7	64.6 ± 0.7  ([1,3] hydrogen shift)
O=C=C(CO)CS.O=CS	27.1 ± 0.7	69.3 ± 0.7


COC1OC(C)=C1Cl
CO/C=C(\Cl)C(C)=O	-24.8 ± 0.6	15.0 ± 0.6  (ring opening)
C=O.CC1OC=C1Cl	19.2 ± 0.6	58.2 ± 0.6  (loss of formaldehyde)
COC1(C)OC=C1Cl	0.2 ± 0.6	81.0 ± 0.6  ([1,3] shift of a group)